Isomers, calculated energies in kcal/mol (electronic energies, gas phase; best shapes found; ±0.5 kcal/mol)

CC(=O)CC[S-]  0.0
C/C([O-])=C/CS  11.9
C=C([O-])CCS  15.5
C/C([O-])=C\CS  16.3

CC12CCC=C1NCC2  0.0
C=CC1=NCCC1(C)C  4.9
C=C=C1NCCC1(C)C  25.4
C=C=C1[NH2+]C[CH-]C1(C)C  102.4